Computed reactant, transition state and product (gas phase, electronic energies; machine-learned potential, ±0.7 kcal/mol)

O=CCC(=O)OC(=O)CCO → O=C(O)CCO.O=C=CC=O

Start (Å)
C -1.357 1.808 1.111
C -0.383 0.763 1.572
O -0.235 0.390 2.692
O 0.486 0.279 0.585
C -0.037 -0.305 -0.535
O -1.212 -0.481 -0.696
C 1.045 -0.765 -1.464
C -1.990 2.538 2.271
O -2.137 3.733 2.277
C 1.156 -2.289 -1.397
O 2.111 -2.777 -2.314
H -2.136 1.297 0.541
H -0.872 2.517 0.442
H 0.771 -0.480 -2.479
H 1.992 -0.303 -1.199
H -2.331 1.911 3.109
H 0.203 -2.733 -1.676
H 1.389 -2.603 -0.376
H 2.987 -2.588 -1.978

Saddle point (Å), 30.9 kcal/mol above the start
C -1.138 1.829 1.238
C -0.134 0.997 1.773
O 0.131 0.417 2.758
O 0.851 0.570 0.538
C 0.269 0.067 -0.488
O -0.979 0.133 -0.681
C 1.114 -0.680 -1.462
C -2.232 2.224 2.129
O -2.985 3.145 1.896
C 0.900 -2.188 -1.280
O 1.656 -2.922 -2.215
H -1.367 0.821 0.171
H -0.818 2.557 0.503
H 0.820 -0.404 -2.473
H 2.156 -0.421 -1.293
H -2.362 1.599 3.029
H -0.144 -2.430 -1.465
H 1.140 -2.477 -0.253
H 2.574 -2.924 -1.939

Product (Å), +12.0 kcal/mol from the start
C -1.163 2.062 1.904
C -0.446 1.141 2.546
O 0.114 0.331 3.142
O 1.056 0.717 0.187
C 0.507 0.055 -0.660
O -0.830 -0.058 -0.742
C 1.202 -0.755 -1.714
C -2.471 2.438 2.427
O -3.166 3.292 1.924
C 0.948 -2.250 -1.528
O 1.622 -3.013 -2.509
H -1.210 0.478 -0.030
H -0.711 2.572 1.068
H 0.838 -0.458 -2.697
H 2.266 -0.538 -1.646
H -2.804 1.886 3.321
H -0.110 -2.464 -1.652
H 1.241 -2.558 -0.520
H 2.565 -2.962 -2.339

Bond lengths, start to saddle to product (Å; atoms in order): C1–H12 1.09, 1.49, 2.50; C2–O4 1.40, 1.64, 2.83; O6–H12 2.36, 1.16, 0.97


C#CCCC(=O)OC(=O)C[N+](=O)[O-] → C#CCCC(=O)O[N+](=C)[O-].O=C=O (loss of carbon dioxide)

Start (Å)
C -2.140 -2.070 -0.354
C -0.988 -1.658 -1.245
O -0.792 -2.200 -2.288
O -0.142 -0.648 -0.864
C -0.459 0.273 0.114
O -1.574 0.458 0.505
C 0.777 1.001 0.543
N -1.769 -2.276 1.077
O -2.694 -2.372 1.860
O -0.583 -2.375 1.351
C 1.404 1.786 -0.619
C 2.620 2.469 -0.190
C 3.623 3.018 0.190
H -2.938 -1.336 -0.366
H -2.496 -3.030 -0.715
H 1.492 0.267 0.911
H 0.504 1.668 1.356
H 0.691 2.520 -0.996
H 1.636 1.106 -1.437
H 4.510 3.502 0.515

Saddle point (Å), 40.0 kcal/mol above the start
C -1.828 -2.343 -0.581
C -1.168 -1.421 -1.776
O -1.426 -1.900 -2.858
O -0.493 -0.447 -1.388
C -0.643 0.468 0.570
O -1.569 1.154 0.497
C 0.823 0.611 0.735
N -2.026 -1.535 0.579
O -3.094 -1.099 0.913
O -0.933 -1.124 1.149
C 1.329 1.778 -0.119
C 2.697 2.120 0.254
C 3.816 2.395 0.608
H -2.777 -2.743 -0.906
H -1.072 -3.088 -0.361
H 1.305 -0.322 0.470
H 0.982 0.808 1.797
H 0.687 2.647 0.025
H 1.271 1.497 -1.169
H 4.802 2.648 0.907

Product (Å), -5.5 kcal/mol from the start
C -2.028 -2.718 -0.159
C -0.837 -0.489 -2.964
O -1.957 -0.502 -3.259
O 0.290 -0.494 -2.684
C -0.488 -0.072 0.470
O -1.249 0.433 -0.301
C 0.830 0.482 0.931
N -2.062 -1.793 0.749
O -2.963 -1.305 1.398
O -0.702 -1.289 1.062
C 1.214 1.731 0.143
C 2.515 2.241 0.571
C 3.593 2.630 0.941
H -2.966 -3.171 -0.420
H -1.076 -2.975 -0.581
H 1.588 -0.295 0.839
H 0.743 0.707 1.995
H 0.453 2.498 0.279
H 1.241 1.500 -0.922
H 4.543 2.980 1.260

Bond lengths, start to saddle to product (Å; atoms in order): C1–C2 1.51, 1.65, 3.77; O4–C5 1.38, 2.17, 3.28; C5–O10 2.93, 1.72, 1.37